Isomers, calculated energies in kcal/mol (gas phase, no zero-point energy; best shapes found; machine-learned potential, ±0.6 kcal/mol)

C[C@H]1NC(=O)[C@H](F)C1=O  0.0
CC1=C(O)C(F)C(=O)N1  6.7
C=CC(=O)C(F)C(N)=O  8.0
C[C@H]1N=C(O)[C@H](F)C1=O  9.7
CC1NC(O)=C(F)C1=O  10.5
CC(N=C=O)/C(O)=C/F  14.2
CC1[NH2+]C(=O)C(F)=C1[O-]  21.4
CC(=N)C(=O)C(F)C=O  25.1
C/C=[NH+]/C(=O)/C(F)=C/[O-]  40.8